Calculated reaction path (gas phase, electronic energies; ±0.6 kcal/mol)

COC(C)/N=C(\[SiH3])CN → C/C=N/C([SiH3])CN.C=O (loss of formaldehyde)

23
reactant, positions in Å
C -2.052 1.951 1.086
O -2.446 0.790 0.382
C -1.409 -0.144 0.266
C -1.970 -1.361 -0.433
N -0.329 0.407 -0.538
C 0.879 0.147 -0.220
Si 1.525 -0.886 1.248
C 1.963 0.627 -1.155
N 2.670 -0.562 -1.633
H -2.934 2.575 1.183
H -1.678 1.694 2.082
H -1.277 2.496 0.544
H -1.057 -0.403 1.279
H -2.260 -1.087 -1.445
H -2.843 -1.722 0.105
H -1.221 -2.149 -0.477
H 2.976 -0.670 1.356
H 1.226 -2.319 1.069
H 0.884 -0.431 2.500
H 1.511 1.241 -1.938
H 2.678 1.237 -0.600
H 2.111 -1.042 -2.325
H 3.546 -0.316 -2.069

23
transition state, 45.0 kcal/mol above the reactant
C -1.273 1.587 1.039
O -2.125 0.752 0.547
C -1.363 -0.831 -0.037
C -2.534 -1.460 -0.707
N -0.385 -0.331 -0.783
C 0.622 0.248 -0.078
Si 1.449 -0.593 1.422
C 1.632 0.968 -0.953
N 2.632 -0.028 -1.334
H -1.276 2.596 0.620
H -1.032 1.516 2.106
H -0.070 1.214 0.557
H -1.153 -1.185 0.974
H -2.733 -0.952 -1.646
H -3.408 -1.402 -0.064
H -2.317 -2.510 -0.908
H 2.657 0.175 1.771
H 1.771 -1.995 1.110
H 0.541 -0.573 2.589
H 1.105 1.426 -1.793
H 2.133 1.749 -0.380
H 2.213 -0.697 -1.967
H 3.408 0.402 -1.817

23
product, +8.8 kcal/mol relative to the reactant
C -2.310 2.355 -0.200
O -3.260 1.617 -0.115
C -1.240 -0.896 0.259
C -2.280 -1.690 -0.455
N -0.082 -0.705 -0.230
C 0.870 0.079 0.545
Si 2.062 -1.124 1.400
C 1.632 1.001 -0.398
N 2.485 0.186 -1.255
H -2.430 3.424 -0.429
H -1.284 1.989 -0.051
H 0.364 0.675 1.319
H -1.520 -0.468 1.229
H -1.888 -2.050 -1.402
H -3.160 -1.070 -0.626
H -2.591 -2.540 0.154
H 3.278 -0.407 1.833
H 2.400 -2.273 0.548
H 1.361 -1.631 2.601
H 0.917 1.623 -0.954
H 2.265 1.667 0.189
H 1.904 -0.448 -1.789
H 2.999 0.757 -1.910

Changing bonds at start, saddle and product (Å; atoms numbered as listed): C1-H12 1.09, 1.35, 3.50; O2-C3 1.40, 1.85, 3.25; C6-H12 3.28, 1.35, 1.10